Calculated reactions, lowest barriers found (gas phase, electronic energies; reactants and products apart; closed-shell steps only; from a machine-learned potential)

{
  "reactant": "O=C/C(O)=C\\C[SiH3]",
  "reactions_kcal_mol": [
    {
      "product": "C=C/C(O)=C\\O[SiH3]",
      "reaction_energy": -6.7,
      "barrier": 27.8,
      "error": 0.5,
      "type": "[1,5] shift of a group"
    },
    {
      "product": "O=C1[C@@H](O)[C@@H]1C[SiH3]",
      "reaction_energy": 33.1,
      "barrier": 39.1,
      "error": 0.5
    },
    {
      "product": "OC1=CO[SiH2]CC1",
      "reaction_energy": -32.1,
      "barrier": 43.2,
      "error": 0.6
    },
    {
      "product": "OC1=CC[SiH2]OC1",
      "reaction_energy": -33.2,
      "barrier": 48.3,
      "error": 0.5
    },
    {
      "product": "O/C=C(/O)C1C[SiH2]1",
      "reaction_energy": 25.6,
      "barrier": 60.5,
      "error": 0.5
    },
    {
      "product": "OC1=COC1C[SiH3]",
      "reaction_energy": 33.6,
      "barrier": 64.9,
      "error": 0.5,
      "type": "ring closure (ring of 4)"
    }
  ]
}

{
  "reactant": "C=CC(OCCl)SCO",
  "reactions_kcal_mol": [
    {
      "product": "C/C=C/SCO.O=CCl",
      "reaction_energy": -2.1,
      "barrier": 39.3,
      "error": 0.6
    },
    {
      "product": "C/C=C/OCCl.OC=S",
      "reaction_energy": 4.4,
      "barrier": 41.0,
      "error": 0.6
    },
    {
      "product": "C=CC(OC)SC=O.Cl",
      "reaction_energy": 2.6,
      "barrier": 47.5,
      "error": 0.7,
      "type": "loss of hydrogen chloride"
    },
    {
      "product": "C[C@@H]1OCS[C@H]1OCCl",
      "reaction_energy": -17.2,
      "barrier": 52.9,
      "error": 0.6
    },
    {
      "product": "C=CC(S)OCCl.C=O",
      "reaction_energy": 16.8,
      "barrier": 58.0,
      "error": 0.6,
      "type": "loss of formaldehyde"
    },
    {
      "product": "ClCOC1CCOCS1",
      "reaction_energy": -16.7,
      "barrier": 70.1,
      "error": 0.7
    }
  ]
}

{
  "reactant": "NCC([O-])C(=O)CC1CCC1",
  "reactions_kcal_mol": [
    {
      "product": "N[CH-]C(O)C(=O)CC1CCC1",
      "reaction_energy": 27.7,
      "barrier": 44.5,
      "error": 0.8,
      "type": "[1,3] hydrogen shift"
    },
    {
      "product": "[CH2-]C[C@@H]1CO[C@@H](CN)C(=O)C1",
      "reaction_energy": 29.2,
      "barrier": 51.1,
      "error": 0.8,
      "type": "[1,7] shift of a group"
    },
    {
      "product": "NC/C(O)=C(\\[O-])CC1CCC1",
      "reaction_energy": 6.7,
      "barrier": 61.7,
      "error": 2.2,
      "type": "[1,2] hydrogen shift"
    },
    {
      "product": "NC[C@@H]1OCCC[C@H]2C[C@]21[O-]",
      "reaction_energy": 11.1,
      "barrier": 69.5,
      "error": 0.9
    },
    {
      "product": "NCC([C-]=O)OCC1CCC1",
      "reaction_energy": 43.4,
      "barrier": 76.1,
      "error": 0.8,
      "type": "[1,3] shift of a group"
    }
  ]
}

{
  "reactant": "O=C1CC2CN12.O=CC1=CCO1",
  "reactions_kcal_mol": [
    {
      "product": "O=C[C@@]1([C@]2(O)C[C@H]3CN32)C=CO1",
      "reaction_energy": -12.7,
      "barrier": 40.4,
      "error": 0.8,
      "type": "addition"
    },
    {
      "product": "O=C[C@@H]1OC[C@H]1OC1=C[C@H]2CN12",
      "reaction_energy": 11.8,
      "barrier": 51.1,
      "error": 0.9,
      "type": "addition"
    },
    {
      "product": "O=C1C[C@@H]2[C@@H]([C@H]3CO/C3=C/O)N12",
      "reaction_energy": -21.2,
      "barrier": 52.5,
      "error": 0.8,
      "type": "addition"
    },
    {
      "product": "O=C1[C@@H]([C@H]2CO/C2=C/O)[C@H]2CN12",
      "reaction_energy": -18.6,
      "barrier": 53.6,
      "error": 0.8,
      "type": "addition"
    }
  ]
}

{
  "reactant": "CC(CCN(C)N)NN",
  "reactions_kcal_mol": [
    {
      "product": "CC(=N)CCN(C)N.N",
      "reaction_energy": -15.9,
      "barrier": 69.9,
      "error": 2.1,
      "type": "loss of ammonia"
    },
    {
      "product": "C=CCCN(C)N.NN",
      "reaction_energy": 23.1,
      "barrier": 80.9,
      "error": 0.6
    },
    {
      "product": "C.CN(N)CC/C=N/N",
      "reaction_energy": 9.4,
      "barrier": 87.2,
      "error": 2.1,
      "type": "loss of methane"
    }
  ]
}

{
  "reactant": "C=C(CC)/C(=C\\N)C(=O)NC",
  "reactions_kcal_mol": [
    {
      "product": "CC/C(C)=C(/C=N)C(=O)NC",
      "reaction_energy": 0.4,
      "barrier": 29.8,
      "error": 0.8,
      "type": "[1,5] hydrogen shift"
    }
  ]
}

{
  "reactant": "O=C1N=C=C2CCC12",
  "reactions_kcal_mol": [
    {
      "product": "N#CC1=CCC1.[C-]#[O+]",
      "reaction_energy": -55.4,
      "barrier": 6.6,
      "error": 0.6,
      "type": "retro-[4+1] cycloaddition"
    },
    {
      "product": "C1#CN=C2OC2CC1",
      "reaction_energy": 17.4,
      "barrier": 27.5,
      "error": 0.6,
      "type": "[1,5] shift of a group"
    },
    {
      "product": "O=C1N=CC2=CCC12",
      "reaction_energy": -41.7,
      "barrier": 49.4,
      "error": 0.7,
      "type": "[1,3] hydrogen shift"
    }
  ]
}

{
  "reactant": "CC(=O)C[O-]",
  "reactions_kcal_mol": [
    {
      "product": "C=C([O-])CO",
      "reaction_energy": -10.6,
      "barrier": 14.5,
      "error": 0.2,
      "type": "[1,4] hydrogen shift"
    },
    {
      "product": "CC([O-])C=O",
      "reaction_energy": 0.4,
      "barrier": 16.3,
      "error": 0.2,
      "type": "[1,2] hydrogen shift"
    },
    {
      "product": "[CH2-]OC(C)=O",
      "reaction_energy": 21.6,
      "barrier": 29.9,
      "error": 0.2,
      "type": "[1,2] shift of a group"
    },
    {
      "product": "C/C([O-])=C\\O",
      "reaction_energy": 3.6,
      "barrier": 42.9,
      "error": 0.3,
      "type": "[1,2] hydrogen shift"
    },
    {
      "product": "C/C(O)=C\\[O-]",
      "reaction_energy": 3.5,
      "barrier": 56.2,
      "error": 2.0,
      "type": "[1,3] hydrogen shift"
    },
    {
      "product": "C=C(O)C[O-]",
      "reaction_energy": 15.1,
      "barrier": 67.0,
      "error": 0.2,
      "type": "[1,3] hydrogen shift"
    },
    {
      "product": "COC[C-]=O",
      "reaction_energy": 39.1,
      "barrier": 74.9,
      "error": 0.3,
      "type": "[1,3] shift of a group"
    }
  ]
}